Computed activation energies (gas phase, no zero-point energy; relative to separate molecules; closed-shell steps only)

Reactant: C=C(C)[C@@](C)(CN)[C@H](O)S
Product: C=C(C)C(C)(C=S)CN.O
Barrier: 32.7 ± 0.7 kcal/mol

Reactant: C=C(C)[C@@](C)(CN)[C@H](O)S
Product: C=C(C)C(C)(C=O)CN.S
Barrier: 49.1 ± 0.7 kcal/mol

Reactant: C=C(C)[C@@](C)(CN)[C@H](O)S
Product: C[C@@H]1CS[C@@H](O)[C@]1(C)CN
Barrier: 68.1 ± 0.7 kcal/mol

Reactant: C=C(C)[C@@](C)(CN)[C@H](O)S
Product: C=C(C)C(C)CN.OC=S
Barrier: 74.4 ± 0.7 kcal/mol

Reactant: C=C(C)[C@@](C)(CN)[C@H](O)S
Product: CC1(C)NC[C@@]1(C)[C@H](O)S
Barrier: 80.4 ± 0.7 kcal/mol

Reactant: C=C(C)[C@@](C)(CN)[C@H](O)S
Product: C[C@H]1CO[C@H](S)[C@]1(C)CN
Barrier: 82.0 ± 0.7 kcal/mol

Reactant: CNC.Nc1ccc(/C=C/C=O)cc1
Product: CN(C)C(CC=O)c1ccc(N)cc1
Barrier: 36.6 ± 1.0 kcal/mol

Reactant: BC.NCc1ccc(Cl)cc1
Product: CBC1C=C(CN)CC=C1Cl
Barrier: 39.4 ± 0.8 kcal/mol

Reactant: BC.NCc1ccc(Cl)cc1
Product: CBC1C=C(Cl)CC=C1CN
Barrier: 39.5 ± 0.8 kcal/mol

Reactant: BC.NCc1ccc(Cl)cc1
Product: CB[C@]1(CN)C=C[C@@H](Cl)C=C1
Barrier: 41.0 ± 0.9 kcal/mol

Reactant: BC.NCc1ccc(Cl)cc1
Product: BCC1C=C(Cl)CC=C1CN
Barrier: 56.0 ± 0.8 kcal/mol

Reactant: BC.NCc1ccc(Cl)cc1
Product: BC[C@]1(CN)C=C[C@@H](Cl)C=C1
Barrier: 60.9 ± 0.8 kcal/mol

Reactant: BC.NCc1ccc(Cl)cc1
Product: BC[C@]1(Cl)C=C[C@@H](CN)C=C1
Barrier: 67.8 ± 0.9 kcal/mol

Reactant: C=CN(C)C.CS/C=C/C=O
Product: CS[C@@H]1C=CO[C@@H](N(C)C)C1
Barrier: 19.9 ± 0.8 kcal/mol

Reactant: C=CN(C)C.CS/C=C/C=O
Product: C=CN(C)CC(/C=C\O)SC
Barrier: 43.6 ± 0.8 kcal/mol

Reactant: C=CN(C)C.CS/C=C/C=O
Product: CS[C@@H](C=C=O)[C@H](C)N(C)C
Barrier: 51.4 ± 0.8 kcal/mol

Reactant: C=CN(C)C.CS/C=C/C=O
Product: C[NH+](C)[CH-]CCS/C=C/C=O
Barrier: 73.0 ± 0.8 kcal/mol

Reactant: C=CN(C)C.CS/C=C/C=O
Product: CCC=[N+](C)C.O=C/C=C/[S-]
Barrier: 74.7 ± 0.8 kcal/mol

Reactant: C#C/C=C/C=O.NO
Product: C#CC(/C=C\O)NO
Barrier: 18.2 ± 0.6 kcal/mol

Reactant: C#C/C=C/C=O.NO
Product: C#C/C=C/C(O)NO
Barrier: 31.1 ± 0.6 kcal/mol

Reactant: C#C/C=C/C=O.NO
Product: C#CCC(C=O)ON
Barrier: 49.8 ± 2.1 kcal/mol

Reactant: C#C/C=C/C=O.NO
Product: NOC=C=CCC=O
Barrier: 54.6 ± 0.6 kcal/mol

Reactant: CCSOCl.O=C(O)C1=CC1
Product: OC(O)=C1CC1CCSOCl
Barrier: 61.8 ± 0.8 kcal/mol

Reactant: CN.O=C/C=C\CF
Product: CNC(O)/C=C\CF
Barrier: 26.2 ± 0.6 kcal/mol

Reactant: CN.O=C/C=C\CF
Product: NCC(C=O)CCF
Barrier: 45.7 ± 0.6 kcal/mol

Reactant: CN.O=C/C=C\CF
Product: CNC(C=O)CCF
Barrier: 48.6 ± 0.6 kcal/mol

Reactant: CN.O=C/C=C\CF
Product: NCC(/C=C\O)CF
Barrier: 51.6 ± 0.6 kcal/mol

Reactant: C=CC=C.CC(=O)NCN
Product: C=CC(C)O/C(C)=N\CN
Barrier: 54.7 ± 0.7 kcal/mol

Reactant: C=CC=C.CC(=O)NCN
Product: CC(=O)C/C=C/CNCN
Barrier: 76.5 ± 0.7 kcal/mol

Reactant: C=CC=C.CC(=O)NCN
Product: C=CCCC(N)NC(C)=O
Barrier: 82.5 ± 0.9 kcal/mol

Reactant: CC(CO)/C(Cl)=C/Cl
Product: C/C=C(\Cl)CCl.C=O
Barrier: 47.0 ± 0.6 kcal/mol

Reactant: CC(CO)/C(Cl)=C/Cl
Product: C/C=C(/Cl)CCl.C=O
Barrier: 48.1 ± 0.6 kcal/mol

Reactant: CC(CO)/C(Cl)=C/Cl
Product: C=C(C)/C(Cl)=C/Cl.O
Barrier: 67.8 ± 0.6 kcal/mol

Reactant: CC(CO)/C(Cl)=C/Cl
Product: C[C@@H]1CO[C@@]1(Cl)CCl
Barrier: 73.4 ± 0.6 kcal/mol

Reactant: CC(CO)/C(Cl)=C/Cl
Product: C[C@@H]1CO[C@]1(Cl)CCl
Barrier: 74.5 ± 0.6 kcal/mol

Reactant: CC(CO)/C(Cl)=C/Cl
Product: C[C@@H]1[C@@H](O)[C@]1(Cl)CCl
Barrier: 75.0 ± 2.1 kcal/mol

Reactant: CC(CO)/C(Cl)=C/Cl
Product: CC(=C=CCl)CO.Cl
Barrier: 75.4 ± 0.6 kcal/mol

Reactant: CC(CO)/C(Cl)=C/Cl
Product: C[C@@H]1CO[C@@H](Cl)[C@@H]1Cl
Barrier: 79.6 ± 0.6 kcal/mol

Reactant: CC(CO)/C(Cl)=C/Cl
Product: C=O.CC/C(Cl)=C/Cl
Barrier: 94.8 ± 0.6 kcal/mol

Reactant: CC(CO)/C(Cl)=C/Cl
Product: CC(C=C(Cl)Cl)CO
Barrier: 113.1 ± 0.6 kcal/mol

Reactant: C=CC(=C)C.O=C/C=C/Oc1ccccc1
Product: C=C(C)[C@@H]1C[C@@H](Oc2ccccc2)C=CO1
Barrier: 27.4 ± 0.6 kcal/mol

Reactant: N[C@@H]1CN[C@@H](O)C1
Product: NCC(N)CC=O
Barrier: 36.7 ± 0.5 kcal/mol

Reactant: N[C@@H]1CN[C@@H](O)C1
Product: NC1CC=NC1.O
Barrier: 51.2 ± 0.5 kcal/mol

Reactant: N[C@@H]1CN[C@@H](O)C1
Product: [NH3+][C@@H]1[CH-]N[C@@H](O)C1
Barrier: 73.7 ± 0.5 kcal/mol

Reactant: N[C@@H]1CN[C@@H](O)C1
Product: N[C@H]1[CH-][C@H](O)[NH2+]C1
Barrier: 75.0 ± 0.5 kcal/mol

Reactant: N[C@@H]1CN[C@@H](O)C1
Product: N=CCC(N)CO
Barrier: 92.0 ± 0.5 kcal/mol

Reactant: N[C@@H]1CN[C@@H](O)C1
Product: CNC(O)CC=N
Barrier: 99.6 ± 0.5 kcal/mol

Reactant: N[C@@H]1CN[C@@H](O)C1
Product: CC(O)NCC=N
Barrier: 100.5 ± 0.5 kcal/mol

Reactant: C#N.CC(=O)N/C=C\C=O
Product: CC(=O)/N=C/C(C=N)C=O
Barrier: 37.0 ± 0.7 kcal/mol

Reactant: C#N.CC(=O)N/C=C\C=O
Product: CC(=O)NC(C=N)C=C=O
Barrier: 56.1 ± 0.7 kcal/mol